Easiest reactions found, calculated (gas phase, no zero-point energy; products apart; from a machine-learned potential, ±0.6 kcal/mol)

reaction, reaction energy, barrier (kcal/mol)
CNC(=O)C1=C(O)C1C -> CN/C(O)=C1/C(=O)C1C | 4 | 15
CNC(=O)C1=C(O)C1C -> C/N=C(/O)C1=C(O)C1C | 13 | 46
CNC(=O)C1=C(O)C1C -> CCC(=C=O)C(=O)NC | -40 | 59
CNC(=O)C1=C(O)C1C -> CC1C=C1O.CN=C=O | 23 | 68